Calculated reaction path (electronic energies, gas phase; ±0.3 kcal/mol)

C1=NSCS1 → [C-]#[N+]SCS

Reactant (Å):
C -0.081 1.293 -0.629
N -0.017 1.497 0.625
S -0.181 0.115 1.577
C 0.038 -1.144 0.275
S -0.313 -0.318 -1.295
H -0.033 2.116 -1.331
H 1.052 -1.537 0.275
H -0.682 -1.944 0.426

Transition state (Å), 58.9 kcal/mol above it:
C 0.077 1.740 -0.445
N -0.319 1.554 0.667
S -0.755 0.118 1.439
C 0.101 -1.013 0.284
S -0.073 -0.611 -1.433
H 0.415 1.351 -1.431
H -0.421 -1.955 0.475
H 1.140 -1.095 0.596

Product (Å), at +30.1 kcal/mol:
C 0.246 2.606 0.047
N -0.187 1.638 0.562
S -0.834 0.291 1.267
C 0.051 -0.947 0.295
S -0.279 -0.943 -1.474
H 0.362 0.204 -1.728
H -0.308 -1.899 0.684
H 1.114 -0.863 0.497

Bond lengths, start to saddle to product (Å; atoms in order): C1–S5 1.76, 2.55, 3.90; C1–H6 1.08, 1.11, 2.99; S5–H6 2.45, 2.02, 1.34